Isomers, calculated energies in kcal/mol (electronic energies, gas phase; best shapes found)

isomer,energy
C=CC(=O)C(C)C,0.0
C=C(C=O)C(C)C,1.2 ± 0.3
CC(C)[C@]12C[C@H]1O2,56.4 ± 0.3

isomer,energy
C/C([SiH3])=C(/C)Br,0.0
C=C([SiH3])C(C)Br,1.9 ± 0.4
C/C([SiH3])=C\CBr,2.5 ± 0.4
C=CC(C)([SiH3])Br,3.1 ± 0.4
C[C@]1([SiH3])C[C@@H]1Br,10.6 ± 0.4
CC(=[SiH2])CCBr,21.7 ± 0.4

isomer,energy
CCN(S)C=O,0.0
C/C=N/C(O)S,7.6 ± 0.4
C/C=N\C(O)S,10.0 ± 0.4
CCN(O)C=S,28.3 ± 0.4
CCN1OC1S,52.5 ± 0.4
CC[NH+]1OC1[S-],69.5 ± 0.4

isomer,energy
O=C1NC(=S)OC1Cl,0.0
NC(=O)SC(Cl)=C=O,19.4 ± 0.6
NC(=S)OC(Cl)=C=O,42.4 ± 0.6
N=C(S)OC(Cl)=C=O,55.0 ± 0.6
[O-]C1=C(Cl)OC(=S)[NH2+]1,59.3 ± 0.6

isomer,energy
O=C1CN=C(BO)C1,0.0
C/C(BO)=N/C=C=O,27.8 ± 0.6
C=C(BO)NC=C=O,28.5 ± 0.6
O=C1[C@H]2C[C@]1(BO)N2,53.4 ± 0.6

isomer,energy
CC1CC=CC(=S)N1,0.0
CC1CC=CC(S)=N1,12.4 ± 0.6
CC1=NC(S)=CCC1,12.4 ± 0.6
CC1C=CC=C(S)N1,16.9 ± 0.6
SC1=CCCC2CN12,34.4 ± 0.6
C=C/C=C(S)\N=C/C,35.5 ± 0.6
C[C-]1CC=CC(S)=[NH+]1,36.6 ± 0.6